Isomers, calculated energies in kcal/mol (gas phase, electronic energies; best shapes found; machine-learned potential)

| isomer | energy |
|---|---|
| COC(=O)C(=O)CC(C)C | 0 |
| C=C(OC(C)C)C(=O)OC | 14 ± 1 |
| CO/C(O)=C1/CCC(C)O1 | 29 ± 1 |
| C=[O+][C-](O)C(=C)OC(C)C | 80 ± 1 |

| isomer | energy |
|---|---|
| C1CN=C2ON=C2C1 | 0 |
| O=NC1=C=NCCC1 | 31 ± 2 |
| O[N-]C1=CCC[N+]#C1 | 43 ± 2 |

| isomer | energy |
|---|---|
| C=Cc1ocnc1NC=O | 0 |
| C1=Nc2ncoc2CCO1 | 5 ± 1 |
| C=Nc1ncoc1CC=O | 14 ± 1 |
| C1=c2ocnc2=NCOC1 | 20 ± 1 |
| C1=NC2=NCOC2=CCO1 | 21 ± 1 |
| O=C/N=C1/N=COC12CC2 | 22 ± 1 |
| C1=NC2=NCO[C@@]23C[C@H]3O1 | 32 ± 1 |

| isomer | energy |
|---|---|
| C=CC(=O)C(S)NC | 0 |
| C=C[C@@]1(O)S[C@@H]1NC | 6 ± 1 |
| C=CC(=O)C([S-])[NH2+]C | 11 ± 1 |
| C=C[C@@]1(S)O[C@@H]1NC | 22 ± 1 |
| C=C=C(O)C(S)NC | 26 ± 1 |

| isomer | energy |
|---|---|
| O=C1COCC1S | 0 |
| OC1=C(S)COC1 | 7 ± 1 |
| C=C(S)C(O)C=O | 9 ± 1 |
| O[C@@]12CO[C@@H]1[C@@H]2S | 44 ± 1 |

| isomer | energy |
|---|---|
| C=C/C(=C/Cl)C(C)N | 0 |
| C[C@@H](N)C1=CC[C@@H]1Cl | 5 ± 1 |
| C=C[C@@]1(CCl)N[C@@H]1C | 8 ± 1 |

| isomer | energy |
|---|---|
| C/N=C/CCC=N | 0 |
| C/N=C\CCC=N | 4 ± 1 |
| C=CNN(C)C=C | 31 ± 1 |

| isomer | energy |
|---|---|
| C=C=C=C(F)C=O | 0 |
| C#CC1=C(F)CO1 | 22 ± 1 |
| C=C=C1OC=C1F | 26 ± 1 |

| isomer | energy |
|---|---|
| C=C(C)[SiH2]C(C)CC | 0 |
| C=C(C)C(C)CC[SiH3] | 4 ± 1 |
| C=C(C)C(C)([SiH3])CC | 6 ± 1 |

| isomer | energy |
|---|---|
| CCC(CC)=NN | 0 |
| C/C=C(\CC)NN | 11 ± 1 |
| CCC(CC)=[NH+][NH-] | 22 ± 1 |